Calculated reactions, lowest barriers found (gas phase, no zero-point energy; reactants and products apart; closed-shell steps only; from a machine-learned potential)

Start: C=C(N)SC(C)(CC)CS
- C/C=C(\C)CS.CC(N)=S: activation energy 1.67 ± 0.03 eV, reaction energy 0.20 ± 0.03 eV
- C=C(CC)CS.CC(N)=S: activation energy 1.72 ± 0.03 eV, reaction energy 0.26 ± 0.03 eV
- CC(N)=S.CC/C(C)=C/S: activation energy 1.75 ± 0.03 eV, reaction energy 0.18 ± 0.03 eV
- C/C=C(/C)CS.CC(N)=S: activation energy 1.78 ± 0.03 eV, reaction energy 0.21 ± 0.03 eV
- CCC(C)(CS)SC(C)=N: activation energy 2.59 ± 0.03 eV, reaction energy -0.27 ± 0.03 eV
- C=C(N)SC(C)CC.C=S: activation energy 3.35 ± 0.03 eV, reaction energy 1.18 ± 0.03 eV

* * *

Start: C/C(CS)=C(\C)N1CS1
- CC(=N/CS)/C(C)=C/S: activation energy 1.38 ± 0.09 eV, reaction energy -0.80 ± 0.03 eV

* * *

Start: N=C(CO)C1=CCC(O)C1
- N=C1CO[C@]12CC[C@@H](O)C2: activation energy 3.08 ± 0.03 eV, reaction energy 0.57 ± 0.03 eV
- OCC1=N[C@]12CC[C@H](O)C2: activation energy 3.49 ± 0.09 eV, reaction energy 1.17 ± 0.03 eV
- C/C=C(\CC=O)C(=N)CO: activation energy 3.83 ± 0.03 eV, reaction energy 0.40 ± 0.03 eV
- C/C(=C\CC=O)C(=N)CO: activation energy 3.84 ± 0.03 eV, reaction energy 0.40 ± 0.03 eV
- N=C(CO)[C@H]1C[C@H]2C[C@@H]1O2: activation energy 3.87 ± 0.03 eV, reaction energy 1.03 ± 0.03 eV
- N/C(CO)=C1\C=CC(O)C1: activation energy 4.00 ± 0.03 eV, reaction energy 0.23 ± 0.03 eV
- C=O.N=CC1=CCC(O)C1: activation energy 4.45 ± 0.03 eV, reaction energy 1.21 ± 0.03 eV

* * *

Start: ClC1N=C[C]O1.O=Cn1o[nH][nH]o1
- O=C([C@H]1C=N[C@H](Cl)O1)n1o[nH][nH]o1: activation energy 0.60 ± 0.04 eV, reaction energy -2.99 ± 0.04 eV